Calculated relative energies of isomers, eV (gas phase, electronic energies; best shapes found; machine-learned potential, ±0.03 eV)

C=C1C(F)N=C(C)N1CC  0.00
C=C1C=NC(C)(F)N1CC  0.02
C=C1NC(F)C(=C)N1CC  0.30
CCN1C(C)=N[C@@]2(F)C[C@@H]12  0.66

C=P[C@@H](C)[C@H](C#N)CO  0.00
C[C@@H]1PCN=C[C@@]12CO2  0.57
CC1PCN=C=C1CO  1.32